Easiest reactions found, calculated (gas phase, electronic energies; products apart; ±1 kcal/mol)

# C=C/C=C(\CC=C)C(=O)CC#N

| product | reaction energy (kcal/mol) | barrier (kcal/mol) |
|---|---|---|
| N#CCC(=O)[C@@]12C=CCC[C@@H]1C2 | -14.1 | 31.3 |

# C=C/C=C(/C(N)=O)C(=O)c1cccs1

| product | reaction energy (kcal/mol) | barrier (kcal/mol) |
|---|---|---|
| NC(=O)C1=C(c2cccs2)OCC=C1 | 2.2 | 30.6 |
| C=C/C=C\C(=O)c1cccs1.N=C=O | 19.2 | 83.6 |